Isomers, calculated energies in kcal/mol (electronic energies, gas phase; best shapes found; from a machine-learned potential, ±0.6 kcal/mol)

isomer,energy
C=C1O[Si@H](C)C[C@@H]1C,0
C=C(C[SiH2]C)C(C)=O,33
CC(=O)[C@@]1(C)C[Si@H]1C,39
C=C(O)[C@@]1(C)C[Si@H]1C,54
C=[SiH]C(C)(C)C(C)=O,58
C=[SiH]C/C(C)=C(/C)O,67

isomer,energy
CC(N)=C1SCCS1,0
CC(=N)C1SCCS1,2
N[C@@]12CCCS[C@@H]1S2,4
C=C(N)C1SCCS1,5
C=C1NCCSC1S,12
C/C(N)=C\SCC=S,19
C=CSC(S)C(=C)N,26
C=C([NH3+])[C-]1SCCS1,56
[CH-]=C([NH3+])C1SCCS1,69

isomer,energy
N=C(O)C1=NCC1,0
C=NC(=C)/C=N\O,41
O/N=C\C1=NCC1,41
O=N/C=C1/CCN1,49
CCN=C=CN=O,55
O=NCC1=NCC1,59

isomer,energy
NNCC(=O)CS,0
NNCC1(O)CS1,8
[CH2-]/[S+]=C(\O)CNN,47